Addition, calculated reaction energy and barrier (electronic energies, gas phase; relative to separate molecules; from a machine-learned potential, ±4 kJ/mol)

(reaction energy, barrier; kJ/mol)
C=CC/C=C\F.Nc1cc(=O)so1>>C=CCC[C@H](F)[C@H]1C(=N)OSC1=O  -79  143
C=C([SiH3])SC.N=C/C(Cl)=C\N>>CSC([SiH3])CC(Cl)(C=N)C=N  -58  131
NC#CNCS.NC(F)S>>N[C][C@H](NCS)S[C@@H](N)F  -30  83
ClC1=CNOC1.S=C=C1NP1>>ClC1=CONC1S/C=C1/NP1  -124  88
CC1=CC=NC1.O=C1CC1(O)S>>C=C1CN=C[C@H]1O[C@@H]1C[C@]1(O)S  -38  160
CC(S)/C=N/O.CNC#CN=O>>CN=C=C(N=O)[C@H](NO)[C@H](C)S  -152  91
CS/C=C(\C)S.OC(O)CC=S>>C=C(S)[C@H](SC)[C@@H](S)CC(O)O  -81  87
CB(O)C(C)=O.N=NCC(=O)F>>C=C(OC(O)(F)CN=N)B(C)O  -3  145
C/N=C\N(C)N.CSSNC=S>>C=N[C@H]([C@H](S)NSSC)N(C)N  -23  193
C/N=C/CCF.S=C1C=NPC1>>CNC(CCF)SC1=CN=[PH]=C1  -85  41